Calculated barriers for different R in [R]C1CCOC1=O ([1,3] hydrogen shift) (electronic energies, gas phase; closed-shell steps only; lowest routes found)

R = trimethylsilyl: C[Si](C)(C)C1CCOC1=O → C[Si](C)(C)C1=C(O)OCC1

R,barrier / kcal/mol,reaction energy / kcal/mol
acetoxy,53.4 ± 0.4,24.7 ± 0.4
methylsulfonyl,65.3 ± 0.7,14.9 ± 0.7
silyl,71.7 ± 0.5,19.2 ± 0.5
trimethylsilyl,72.6 ± 0.7,21.7 ± 0.7
carbamoyl,76.5 ± 0.6,12.6 ± 0.6
oxiranyl,77.4 ± 0.4,20.3 ± 0.4
mercapto,77.5 ± 0.5,19.4 ± 0.5
methylthio,80.4 ± 0.6,20.6 ± 0.6
hydroxymethyl,82.8 ± 0.3,25.7 ± 0.3
carboxymethyl,85.5 ± 0.4,24.5 ± 0.4
2-oxopropyl,86.5 ± 0.4,22.9 ± 0.4
hydroxy,88.2 ± 0.3,28.0 ± 0.3